Computed reactions, easiest found (electronic energies, gas phase; products apart; ±2 kJ/mol)

reaction, barrier, reaction energy (kJ/mol)
CCNC1(S)CC1>>CC[NH2+]C1([S-])CC1  140  93
CCNC1(S)CC1>>CCN=C1CC1.S  214  119
CCNC1(S)CC1>>CCNC(=S)CC  218  -120
CCNC1(S)CC1>>CC/N=C(\S)CC  244  -76
CCNC1(S)CC1>>CCNC1=CC1.S  247  180